Lowest calculated barriers found (electronic energies, gas phase; reactants and products apart; closed-shell steps only)

# CCC(S)(CC=N)C(C)=O
  CCC([S-])(CC=[NH2+])C(C)=O   barrier 9.7 ± 0.7 kcal/mol, ΔE 8.9 ± 0.7 kcal/mol  ([1,5] hydrogen shift)
  CC[C@@]1(CC=N)S[C@]1(C)O   barrier 33.9 ± 0.7 kcal/mol, ΔE 4.9 ± 0.7 kcal/mol
  CC[C@@]1(S)C=CN[C@@]1(C)O   barrier 40.1 ± 0.7 kcal/mol, ΔE -2.5 ± 0.7 kcal/mol
  CC[C@@]1(S)C[C@@H](N)CC1=O   barrier 64.5 ± 2.1 kcal/mol, ΔE -14.2 ± 0.7 kcal/mol
  CCC(S)(/C=C/N)C(C)=O   barrier 66.2 ± 0.7 kcal/mol, ΔE 2.9 ± 0.7 kcal/mol  ([1,3] hydrogen shift)
  CC(=O)[C@@]1(S)CC[C@H](N)C1   barrier 88.6 ± 0.7 kcal/mol, ΔE -11.1 ± 0.7 kcal/mol

# C=C1NC1CBr.CC(=C=N)CBr
  C/C(=C\Br)C(=N)[C@@]1(C)N[C@@H]1CBr   barrier 40.0 ± 0.8 kcal/mol, ΔE -44.0 ± 0.8 kcal/mol  (addition)

# F/C=C1/COC2(CC2)O1
  C=CC1OC/C(=C/F)O1   barrier 68.8 ± 0.7 kcal/mol, ΔE -9.3 ± 0.6 kcal/mol

# S=C1NC2NSN=C12
  N=C([S-])c1c[nH+]sn1   barrier 14.5 ± 0.6 kcal/mol, ΔE -6.1 ± 0.6 kcal/mol  (ring opening)
  N#CC(=S)N/C=[NH+]/[S-]   barrier 18.3 ± 0.6 kcal/mol, ΔE -19.9 ± 0.6 kcal/mol
  SC1=NC2NSN=C12   barrier 48.5 ± 0.6 kcal/mol, ΔE 9.8 ± 0.6 kcal/mol  ([1,3] hydrogen shift)

# C/C=N\C1=C(CS)C1
  C=C/N=C1/CC1CS   barrier 39.0 ± 0.6 kcal/mol, ΔE -12.1 ± 0.6 kcal/mol  ([1,5] hydrogen shift)
  CC/N=C1/C/C1=C\S   barrier 39.4 ± 0.6 kcal/mol, ΔE -5.0 ± 0.6 kcal/mol  ([1,5] hydrogen shift)
  C[C@@H]1N=C2C[C@H]2CS1   barrier 48.5 ± 0.7 kcal/mol, ΔE -22.5 ± 0.6 kcal/mol
  C=C1C/C1=N\C(C)S   barrier 55.4 ± 0.7 kcal/mol, ΔE -2.8 ± 0.6 kcal/mol  ([1,5] shift of a group)
  CC/N=C1C=C\1CS   barrier 61.8 ± 0.6 kcal/mol, ΔE 0.0 ± 0.6 kcal/mol  ([1,5] hydrogen shift)

# N#C[C@@]1(N)CS[C@@H]1N
  N#CC(N)(C=N)CS   barrier 41.3 ± 0.6 kcal/mol, ΔE 3.3 ± 0.6 kcal/mol
  C=C(N)C#N.NC=S   barrier 50.6 ± 2.1 kcal/mol, ΔE 8.9 ± 0.6 kcal/mol  (retro-[2+2] cycloaddition)
  N#C[C-]([NH3+])CSC=N   barrier 54.4 ± 0.6 kcal/mol, ΔE 35.9 ± 0.6 kcal/mol
  N=C=C(N)CSC=N   barrier 63.1 ± 0.6 kcal/mol, ΔE 27.7 ± 0.6 kcal/mol

# CNCOC(N)(F)CBr
  CNCO/C(N)=C/Br.F   barrier 34.6 ± 0.6 kcal/mol, ΔE 21.4 ± 0.6 kcal/mol  (loss of hydrogen fluoride)
  CNCOC(=N)CBr.F   barrier 37.0 ± 0.6 kcal/mol, ΔE 8.8 ± 0.6 kcal/mol  (loss of hydrogen fluoride)
  C=NC.NC(O)(F)CBr   barrier 40.6 ± 0.6 kcal/mol, ΔE 13.2 ± 0.6 kcal/mol
  CNCOC(F)(Br)CN   barrier 59.1 ± 0.7 kcal/mol, ΔE 9.1 ± 0.6 kcal/mol
  CNCO.N=C(F)CBr   barrier 61.0 ± 0.6 kcal/mol, ΔE 19.6 ± 0.6 kcal/mol

# CN=C1CCC(C)CC1
  CNC1=CCC(C)CC1   barrier 65.3 ± 0.6 kcal/mol, ΔE 1.3 ± 0.6 kcal/mol  ([1,3] hydrogen shift)
  C=CC(C)CC/C=N/C   barrier 85.3 ± 2.1 kcal/mol, ΔE 23.5 ± 0.6 kcal/mol
  C=NC(=C)CCC(C)C   barrier 94.2 ± 2.1 kcal/mol, ΔE 20.7 ± 0.6 kcal/mol
  C=CCC/C(CC)=N/C   barrier 115.4 ± 0.6 kcal/mol, ΔE 23.3 ± 0.6 kcal/mol

# CCC(=O)CC(C)O
  C=C(O)CC.CC=O   barrier 40.8 ± 0.3 kcal/mol, ΔE 27.7 ± 0.3 kcal/mol  (loss of acetaldehyde)
  CC[C@@]1(O)C[C@H](C)O1   barrier 53.3 ± 0.3 kcal/mol, ΔE 14.1 ± 0.3 kcal/mol
  CC/C(O)=C/C(C)O   barrier 56.4 ± 0.3 kcal/mol, ΔE 10.4 ± 0.3 kcal/mol
  C/C=C/C(=O)CC.O   barrier 63.4 ± 0.3 kcal/mol, ΔE 14.2 ± 0.3 kcal/mol  (loss of water)
  C=C(O)CC.C=CO   barrier 63.5 ± 0.3 kcal/mol, ΔE 37.0 ± 0.3 kcal/mol
  C/C=C(/O)CC(C)O   barrier 70.2 ± 0.3 kcal/mol, ΔE 12.9 ± 0.3 kcal/mol  ([1,3] hydrogen shift)
  CC/C(O)=C\C(C)O   barrier 71.0 ± 0.3 kcal/mol, ΔE 14.4 ± 0.3 kcal/mol  ([1,3] hydrogen shift)
  C=CCC(=O)CC.O   barrier 74.1 ± 0.3 kcal/mol, ΔE 18.6 ± 0.3 kcal/mol  (loss of water)
  CC=O.CCC(C)=O   barrier 91.6 ± 0.4 kcal/mol, ΔE 16.1 ± 0.3 kcal/mol  (loss of acetaldehyde)
  C.CCC(=O)CC=O   barrier 94.3 ± 0.3 kcal/mol, ΔE 16.0 ± 0.3 kcal/mol  (loss of methane)

# CO[C@@]1(C)O[C@H]2OC[C@@H]1P2
  CO[C@@]1(C)OC=P[C@H]1CO   barrier 51.6 ± 0.7 kcal/mol, ΔE -2.3 ± 0.7 kcal/mol
  C1=PCCO1.COC(C)=O   barrier 85.9 ± 0.7 kcal/mol, ΔE -7.5 ± 0.7 kcal/mol

# C[C@@H]1CN[C@@H]1N=O
  CC1CNC=[N+]1[O-]   barrier 35.7 ± 0.5 kcal/mol, ΔE -24.9 ± 0.5 kcal/mol  ([1,2] shift of a group)

# CN1CC1(C)/C(O)=C/F
  C=NC/C(C)=C(/O)CF   barrier 35.0 ± 0.7 kcal/mol, ΔE -12.2 ± 0.6 kcal/mol
  C=NC/C(C)=C(\O)CF   barrier 49.0 ± 0.6 kcal/mol, ΔE -9.3 ± 0.6 kcal/mol
  C/N=C\C(C)=C(\O)CF   barrier 56.3 ± 2.1 kcal/mol, ΔE -15.0 ± 0.6 kcal/mol
  C/N=C\C(C)/C(O)=C/F   barrier 57.3 ± 0.6 kcal/mol, ΔE -11.9 ± 0.6 kcal/mol
  C=C(CNC)/C(O)=C/F   barrier 62.5 ± 0.6 kcal/mol, ΔE -9.2 ± 0.6 kcal/mol
  CN1CC1(C)C=C=O.F   barrier 62.8 ± 0.6 kcal/mol, ΔE 4.3 ± 0.6 kcal/mol  (loss of hydrogen fluoride)
  CN1C[C@@]12C[C@@]2(O)CF   barrier 75.0 ± 0.8 kcal/mol, ΔE 18.1 ± 0.6 kcal/mol